[1,3] hydrogen shift: 6 computed examples (electronic energies, gas phase; closed-shell steps only; ±3 kJ/mol)

reaction energy, barrier in kJ/mol
C[Si](C)(C)CC=C=CC(=O)O → C[Si](C)(C)CC=C=C=C(O)O: 151, 298
CC1CC/C1=C(\N)S → CC1CC/C1=C(\[NH3+])[S-]: 87, 140
C[C@@H]1NCC[C@H](F)C1=O → CC1=C(O)C(F)CCN1: 7, 318
COC=C=CCS(C)(=O)=O → COC=C=CC=S(C)(=O)O: 178, 277
CC(=O)C=C=CCOC(C)=O → C=C(O)C=C=CCOC(C)=O: 48, 293
OB(O)C=C=CCCl → OB(O)/C=C/C=C/Cl: -40, 290